Calculated relative energies of isomers, kcal/mol (gas phase, electronic energies; best shapes found; machine-learned potential, ±0.6 kcal/mol)

isomer,energy
CSC1=NNCC1,0.0
CSC1CCN=N1,5.9
CSC1=[NH+][N-]CC1,25.4
CSC1=CC[NH2+][N-]1,40.2

---

isomer,energy
C=N[C@@]1(Br)CC[C@]1(F)Br,0.0
C/N=C1\[C@H](Br)C[C@]1(F)Br,1.1
C=CN(C)/C(Br)=C(/F)Br,10.9
C[N+]1=CCC(F)(Br)[C-]1Br,12.0
CN1[C]C[C@](F)(Br)[C@H]1Br,15.1
CN1[C@H]2C[C@](F)(Br)[C@]21Br,21.1

---

isomer,energy
C1=NCSCCN1,0.0
C=CSCNC=N,7.8
C1N[C@H]2NC[C@H]2S1,8.2
C=CN/C=N\CS,14.5
C=N/C=N/CCS,16.7
C=N/C=N\CCS,17.6
C=N/C=N\CSC,19.2
C=NCNCC=S,25.9

---

isomer,energy
CC(=O)NC(SP)C(C)C,0.0
C[C@H]1C[C@](C)(O)N[C@@H]1SP,9.8
CC(=O)C[C@H](C)[C@H](N)SP,11.7

---

isomer,energy
C=C(C)/C(=C/N)C(C)(C)O,0.0
CC1(C)OC(C)(C)C1=CN,3.3
C=C(C)C1(CN)OC1(C)C,12.1

---

isomer,energy
C=C(OC)N(CC)CS,0.0
CC/[N+](C[S-])=C(\C)OC,15.9
C=C(OC)[NH+](CC)C[S-],25.0

---

isomer,energy
CC(C)C(F)(Cl)CBr,0.0
CC(C)CC(F)(Cl)Br,6.8
CC(C)C(Cl)(Br)CF,7.9

---

isomer,energy
C/C(=N/O)ONN=O,0.0
C/C(=N/ON=O)ON,9.5
CC(N=O)ONN=O,16.9
Cc1non(O)[nH]o1,24.4

---

isomer,energy
CC1C=C(ON)C1=O,0.0
C/C=C/C(=C=O)ON,10.1
C=CC1C(O)=C1ON,49.4

---

isomer,energy
C=CCC1=NNCC1,0.0
C1=C2CCCN2NC1,2.6
C[C@H]1C[C@@]12CCN=N2,6.6
C[C@H]1C[C@]12CCN=N2,7.3
C=CCC1=CC[NH2+][N-]1,39.1